Hydrogen transfer between molecules, calculated (electronic energies, gas phase; relative to the pair in contact; machine-learned potential, ±0.5 kcal/mol)

(barrier; kcal/mol)
[NH4+].c1csc(C2CN2)c1 | N.c1csc(C2C[NH2+]2)c1 | 0.7
C#CC1CN1.C=[NH2+] | C#CC1C[NH2+]1.C=N | 0.8
C#CC1CN1.[NH4+] | C#CC1C[NH2+]1.N | 0.8
C=[NH2+].OC1CN1 | C=N.OC1C[NH2+]1 | 1.8
O=CC1CN1.[OH-] | O.O=[C-]C1CN1 | 5.0
O=CC1CN1.[OH-] | O.[O-]/C=C1/CN1 | 5.3
FC1CN1.[OH-] | FC1[CH-]N1.O | 7.4
C=C[O-].CC(=O)CC1CN1 | C/C([O-])=C\C1CN1.C=CO | 11.4
CC#CC1CN1.C[O-] | CO.C[C-]=C=C1CN1 | 12.1
C=C[O-].CC(=O)CC1CN1 | C=C([O-])CC1CN1.C=CO | 12.9
CC(=O)C1CN1.C[S-] | C=C([O-])C1CN1.CS | 13.7
C#CCC1CN1.[OH-] | C#CCC1[CH-]N1.O | 14.6